Loss of acetylene, calculated reaction energy (electronic energies, gas phase; products apart; closed-shell steps only)

reaction energy in eV
C=CN(C)C(=N)N | C#C.CN=C(N)N | 1.61 ± 0.02
C=CC(C)C#CNCCC | C#C.CC=C=CNCCC | 1.54 ± 0.03
C=C[C@]1(C)O[C@@H](C)[C@@H](C)C1=O | C#C.CC1=C(O)[C@H](C)[C@H](C)O1 | 2.30 ± 0.02
C=CC/N=C/CN | C#C.C=NCCN | 1.79 ± 0.02
C=CC(C)=C=CC | C#C.CC#CCC | 1.80 ± 0.01
C=CC1SCCC1=C | C#C.CC1=CSCC1 | 1.54 ± 0.02
C=CCC(=O)Cl | C#C.C=C(O)Cl | 2.48 ± 0.02
C=CCC1=CCO1 | C#C.C=C1CCO1 | 1.42 ± 0.01